Isomers by computed energy, kcal/mol (gas phase, no zero-point energy; best shapes found; ±0.6 kcal/mol)

CC1=NC(C)C(=O)OC1 < C=C1COC(=O)C(C)N1 < C=CC(=O)OCC(C)=N < C=CC(=O)OCC(=C)N < C=C1COC(O)=C(C)N1 < CC=C1OCC(=N)CO1 < C=C=NC(C)C(=O)CO < C=C1[CH-]OC(=O)C(C)[NH2+]1
0.0, 6.7, 11.7, 14.4, 24.3, 32.5, 35.0, 67.5

---

OCC1NCCN1 < NCC/N=C/CO < NCCN/C=C/O
0.0, 5.3, 13.1